Easiest reactions found, calculated (gas phase, no zero-point energy; products apart; ±0.03 eV)

**C1=C2NOCOC12**

| product | barrier (eV) | reaction energy (eV) |
|---|---|---|
| C=O.N=C=CC=O | 1.05 | -2.72 |
| N=C1CC1OC=O | 1.11 | -3.12 |


**CC1C(N)=C1NC(=S)Cl**

| product | barrier (eV) | reaction energy (eV) |
|---|---|---|
| C/C=C(\[C]N)NC(=S)Cl | 0.97 | 0.04 |
| C/C=C(/[C]N)NC(=S)Cl | 1.48 | 0.08 |
| CC1C(N)=C1N=C=S.Cl | 1.60 | 0.40 |
| CC1C(N)=C1/N=C(/S)Cl | 1.72 | 0.37 |
| CC1C2=C1NC(=S)N2.Cl | 2.41 | 0.64 |
| CCC(N)=C=NC(=S)Cl | 3.36 | -0.29 |


**CC(=O)/C(O)=C/C1=CC(O)C1**

| product | barrier (eV) | reaction energy (eV) |
|---|---|---|
| CC(=O)C(=O)C=C1CC(O)C1 | 1.29 | -0.09 |
| C/C(O)=C1\C=C2C[C@@H](O)[C@@H]2O1 | 2.02 | 0.73 |
| C=C(/C=C(\O)C(C)=O)CC=O | 3.47 | -0.66 |
| CC(=O)/C(O)=C/C(C)=C/C=O | 3.60 | -0.81 |
| CC(=O)[C@@H](O)/C=C1\[C@@H]2[C@H](O)[C@H]12 | 3.92 | 1.71 |